Computed activation energies (gas phase, electronic energies; relative to separate molecules; machine-learned potential, ±0.6 kcal/mol)

CC1C[NH:1]1.CO[CH:3]=[CH2:2]>>CO[C@H:3]([N:1]1C[C@H]1C)[CH3:2]
broken N1–H4; formed N1–C3, H4–C2
Ea = 53.3 kcal/mol

CC1C[NH:1]1.CO[CH:3]=[CH2:2]>>CO[C@@H:3]([N:1]1C[C@H]1C)[CH3:2]
broken N1–H4; formed N1–C3, H4–C2
Ea = 71.8 kcal/mol

CC1C[NH:1]1.CO[CH:3]=[CH2:2]>>CO[CH2:3][CH2:2][N:1]1CC1C
broken N1–H4; formed N1–C2, H4–C3
Ea = 87.9 kcal/mol

C1C[NH:1]1.CO[CH:3]=[CH2:2]>>CO[CH:3]([N:1]1CC1)[CH3:2]
broken N1–H4; formed N1–C3, H4–C2
Ea = 51.1 kcal/mol

C1C[NH:1]1.CO[CH:3]=[CH2:2]>>CO[CH2:3][CH2:2][N:1]1CC1
broken N1–H4; formed N1–C2, H4–C3
Ea = 58.7 kcal/mol